Isomers, calculated energies in kJ/mol (gas phase, electronic energies; best shapes found; from a machine-learned potential, ±1.5 kJ/mol)

O=C/C=C/C(=O)C(O)O  0
O=C(C(O)O)C1C=CO1  119
O/C(=C1\C=CO1)C(O)O  167